Calculated reactions, lowest barriers found (gas phase, no zero-point energy; relative to the pair in contact; products in contact; closed-shell steps only; ±0.018 eV)

Start: CC(=[NH2+])CO.N
→ CC1=NC1.O.[NH4+]: Ea = 3.08 eV, energy change 1.09 eV  (loss of water)
→ CC1=NC1O.[H][H].[NH4+]: Ea = 3.60 eV, energy change 2.51 eV  (loss of hydrogen)
→ CC#N.CO.[NH4+]: Ea = 4.52 eV, energy change -0.08 eV  (loss of methanol)

---

Start: F.[C-]#CBr
→ F/C=[C-]\Br: Ea = 1.07 eV, energy change 0.16 eV  (addition)
→ F/C=[C-]/Br: Ea = 1.39 eV, energy change 0.14 eV  (addition)